Computed reactions and their energies (electronic energies, gas phase; products apart; machine-learned potential, ±0.7 kcal/mol)

# NCN[C@](N)(O)[C@H](O)PO
* NCNC(=[NH2+])C(O)P[O-].O, reaction energy 13.7 kcal/mol  (loss of water)
* N=C(NCN)C(O)PO.O, reaction energy 5.8 kcal/mol  (loss of water)
* N.NCNC(=O)C(O)PO, reaction energy -6.8 kcal/mol  (loss of ammonia)
* C=N[C@](N)(O)[C@H](O)PO.N, reaction energy 15.6 kcal/mol  (loss of ammonia)
# C=C=C=NN(C)CC
* C/C=N/C.C=CC#N, reaction energy -41.8 kcal/mol
* C=CC#N.C=NCC, reaction energy -37.8 kcal/mol
* C/C=N\C.C=CC#N, reaction energy -38.2 kcal/mol